Computed reactions, easiest found (electronic energies, gas phase; products apart; machine-learned potential, ±0.7 kcal/mol)

C/C=C(C)\C(OC)=C(/O)Cl
- CC/C(C)=C(/OC)C(=O)Cl: barrier 23 kcal/mol   energy change -18 kcal/mol
- C=C/C(C)=C(/OC)C(O)Cl: barrier 42 kcal/mol   energy change -3 kcal/mol
- C/C=C(/C)C(=C=O)OC.Cl: barrier 52 kcal/mol   energy change 18 kcal/mol
- C.CC=C=C(OC)C(=O)Cl: barrier 73 kcal/mol   energy change 15 kcal/mol